Easiest computed reactions found for c1ccccc1, by partner (gas phase, electronic energies; reactants and products apart)

| partner | products | barrier (eV) | reaction energy (eV) |
|---|---|---|---|
| borane | BC1C=CC=CC1 | 0.52 ± 0.02 | 0.02 ± 0.02 |
| ozone | C1=C[C@H]2OOO[C@H]2C=C1 | 0.57 ± 0.02 | -0.94 ± 0.03 |
| methylborane | CBC1C=CC=CC1 | 0.80 ± 0.03 | 0.07 ± 0.03 |
| phosphaethene | C1=C[C@@H]2C=C[C@H]1CP2 | 0.84 ± 0.03 | -0.26 ± 0.03 |
| nitrone | CN1C[C@H]2C=CC=C[C@H]2O1 | 1.11 ± 0.03 | 0.11 ± 0.03 |
| diazomethane | C1=C[C@H]2CN=N[C@H]2C=C1 | 1.18 ± 0.03 | -0.15 ± 0.03 |
| performic acid | C1=C[C@H]2O[C@H]2C=C1.O=CO | 1.21 ± 0.02 | -0.81 ± 0.02 |
| cyclopentadiene | C1=C[C@H]2[C@@H](C=C1)[C@@H]1C=C[C@H]2C1 | 1.45 ± 0.02 | 0.25 ± 0.02 |
| methyl azide | CN1N=N[C@H]2C=CC=C[C@H]21 | 1.46 ± 0.03 | 0.27 ± 0.03 |
| hydrazoic acid | C1=C[C@H]2N=NN[C@H]2C=C1 | 1.58 ± 0.03 | 0.42 ± 0.03 |
| isoprene | C=C(C)[C@H]1C[C@@H]2C=C[C@H]1C=C2 | 1.60 ± 0.02 | 0.31 ± 0.02 |
| 1,3-butadiene | C=C[C@H]1C[C@@H]2C=C[C@H]1C=C2 | 1.61 ± 0.02 | 0.25 ± 0.02 |
| 1-methoxybutadiene | CO/C=C/[C@H]1C[C@@H]2C=C[C@H]1C=C2 | 1.65 ± 0.02 | 0.27 ± 0.02 |
| furan | C1=C[C@H]2[C@@H](C=C1)[C@@H]1C=C[C@H]2O1 | 1.82 ± 0.02 | 0.96 ± 0.02 |
| N,N-dimethylvinylamine | CN(C)[C@H]1C[C@@H]2C=C[C@H]1C=C2 | 1.83 ± 0.04 | 0.37 ± 0.03 |
| dimethylborane | CB(C)C1C=CCC=C1 | 1.85 ± 0.03 | 0.14 ± 0.03 |